Calculated barriers (electronic energies, gas phase; relative to separate molecules; closed-shell steps only)

{
  "reactant": "C=CNC1CC1",
  "reactions_kj_mol": [
    {
      "product": "C/C=N/C1CC1",
      "barrier": 270,
      "error": 2,
      "type": "[1,3] hydrogen shift"
    },
    {
      "product": "C=CCNC=C",
      "barrier": 282,
      "error": 2
    },
    {
      "product": "C=CCCC=N",
      "barrier": 299,
      "error": 2
    },
    {
      "product": "C1=CC1.CC=N",
      "barrier": 310,
      "error": 2
    },
    {
      "product": "C=C[NH2+]C1[CH-]C1",
      "barrier": 333,
      "error": 2,
      "type": "[1,3] hydrogen shift"
    },
    {
      "product": "C=C/N=C/CC",
      "barrier": 361,
      "error": 2
    }
  ]
}

{
  "reactant": "C=C(C)CC#N.CS",
  "reactions_kj_mol": [
    {
      "product": "CSC(C)(C)CC#N",
      "barrier": 184,
      "error": 2,
      "type": "addition"
    },
    {
      "product": "CSCC(C)CC#N",
      "barrier": 205,
      "error": 3,
      "type": "addition"
    },
    {
      "product": "CC(CC#N)CCS",
      "barrier": 391,
      "error": 2,
      "type": "addition"
    }
  ]
}

{
  "reactant": "C=C1NC(O)O1.CC1=C=NC=C1",
  "reactions_kj_mol": [
    {
      "product": "CC1=C[C@@H]2N=C1C[C@@]21N[C@@H](O)O1",
      "barrier": 119,
      "error": 9,
      "type": "[4+2] cycloaddition"
    }
  ]
}

{
  "reactant": "C=COC.N#CCC#N",
  "reactions_kj_mol": [
    {
      "product": "COC(C)N=C=CC#N",
      "barrier": 119,
      "error": 3,
      "type": "addition"
    },
    {
      "product": "COCCN=C=CC#N",
      "barrier": 192,
      "error": 3,
      "type": "addition"
    },
    {
      "product": "COC1CC(CC#N)=N1",
      "barrier": 223,
      "error": 3,
      "type": "[2+2] cycloaddition"
    },
    {
      "product": "C/N=C(/CC#N)CC=O",
      "barrier": 290,
      "error": 9
    },
    {
      "product": "CO[C@@H]1CN=C[C@H]1C#N",
      "barrier": 328,
      "error": 3
    }
  ]
}